Lowest calculated barriers found (gas phase, electronic energies; products apart; closed-shell steps only)

product, barrier, reaction energy (kcal/mol)

From CC(/N=N/O)/C(C#N)=C(/N)O
CC(NN=O)/C(C#N)=C(/N)O	40.8 ± 0.8	7.0 ± 0.8
CC(/N=N/O)/C(C#N)=C(/[NH3+])[O-]	44.6 ± 0.8	20.7 ± 0.8
CC(/N=N/O)C(=C=N)C(=N)O	52.3 ± 0.8	25.1 ± 0.8
C[C@@H](/N=N/O)[C@H](C#N)C(=N)O	65.7 ± 0.8	3.0 ± 0.8
C.N#C/C(=C/N=N/O)C(N)=O	66.7 ± 0.8	10.5 ± 0.8
C[C@@H](/N=[NH+]/[O-])[C@H](C#N)C(N)=O	79.5 ± 0.8	0.7 ± 0.8
From O=NOCC(=O)Cc1ccccc1
N=O.O=CC(=O)Cc1ccccc1	39.3 ± 0.9	15.4 ± 0.9
O=NC(C(=O)CO)c1ccccc1	61.5 ± 1.0	-2.9 ± 0.9
O=NOCC(=O)C=C1C=CCC=C1	100.8 ± 1.0	25.1 ± 0.9
From COC1=N/C(=C\P)CNC1
COC1CNCC(C=P)=N1	65.7 ± 0.7	12.8 ± 0.7
COC1=CNCC(CP)=N1	71.8 ± 0.7	9.5 ± 0.7
COC1=NC2(CP)CN2C1	76.1 ± 0.7	12.7 ± 0.7
From CC(=O)NCC(=O)CC(=O)N=[N+]=[N-]
CC(=O)NCC(=O)CN=C=O.N#N	28.4 ± 0.9	-53.9 ± 0.9
CC(=O)NCC(=O)C=C=O.[N-]=[N+]=N	57.2 ± 0.9	26.8 ± 0.9
CC(=O)NCN1N=NC(=O)CC1=O	83.1 ± 2.2	1.1 ± 0.9
From N#CCC(=O)CC(=O)OO
O=C1C=C=NC(O)(OO)C1	61.5 ± 0.7	52.9 ± 0.7
N#CC/C(O)=C\C(=O)OO	61.7 ± 0.7	4.2 ± 0.7
C=C=N.O=C=CC(=O)OO	65.6 ± 0.7	46.3 ± 0.7
From F[C@@]12C[C@]1(S)CN2
C=C(S)CC(=N)F	28.8 ± 0.5	-32.6 ± 0.5
F.S=C1C[C]NC1	52.8 ± 0.5	6.2 ± 0.5
CC1(F)NCC1=S	61.8 ± 0.5	-18.9 ± 0.5
CNC1(F)CC1=S	77.5 ± 0.5	2.3 ± 0.5
From O=C(CBr)COC(F)(F)F
O/C(=C/Br)COC(F)(F)F	68.4 ± 0.7	10.5 ± 0.7
O/C(=C/OC(F)(F)F)CBr	68.6 ± 0.7	9.3 ± 0.7
O=C(CF)CBr.O=C(F)F	79.5 ± 0.7	11.7 ± 0.7
CBr.O=C=COC(F)(F)F	90.4 ± 0.7	39.2 ± 0.7
COC(F)(F)F.O=C=CBr	94.5 ± 0.7	31.3 ± 0.7
From CC(=O)/C=C1/OCCS1
CC(O)=C=C1OCCS1	63.3 ± 0.6	28.5 ± 0.6
C=CO/C(S)=C/C(C)=O	74.2 ± 2.1	22.5 ± 0.6
C=C1OCCS1.C=C=O	77.1 ± 0.6	32.0 ± 0.6
CC(=O)/C=C\SCC=O	99.5 ± 2.1	10.0 ± 0.6